Lowest calculated barriers found (electronic energies, gas phase; relative to separate molecules; products apart, ions in contact; closed-shell steps only)

product, barrier, reaction energy (kJ/mol)

From C[C@H]1CN1[C@](Br)(C=N)ON
CC1CN1/C(Br)=C\N.N=O	221 ± 3	126 ± 3
C[C@H]1CN1[C@@]1(Br)ON[C@@H]1N	221 ± 3	3 ± 3
CC(C/N=C(/Br)C=N)ON	271 ± 3	-33 ± 3
From C=C(OCO)C(N)=C=O
NC1=C(OCO)CC1=O	85 ± 3	-36 ± 3
C=O.CC(=O)C(N)=C=O	122 ± 3	-7 ± 3
C=C(OC=O)C(N)C=O	167 ± 3	-88 ± 3
C=C(O)C(N)=C=O.C=O	213 ± 3	63 ± 3
From C#CO[C@](O)(OC)[C@@H](C)N
C=C=O.CO/C(O)=C(\C)N	95 ± 3	-31 ± 3
C#COC(=O)C(C)N.CO	196 ± 3	46 ± 3
C#CO.COC(=O)C(C)N	271 ± 3	11 ± 3
C#COC(=O)OC.CCN	374 ± 3	36 ± 3
From CC(C#CBr)CCCl
C=CC(C)C#CBr.Cl	259 ± 2	81 ± 2
C=C.CC=C=C(Cl)Br	314 ± 9	105 ± 2
CC1CC/C1=C(\Cl)Br	375 ± 9	-55 ± 2
From CCC(N)(N)C(C)Br
CCC(C)C(N)=[NH2+].[Br-]	213 ± 3	-36 ± 3
CCC(=N)C(C)Br.N	252 ± 2	58 ± 2
CCC(N)([NH3+])[C-](C)Br	284 ± 2	265 ± 2
CCBr.CCC(=N)N	308 ± 2	48 ± 2
From CN[C@H](CSN)[C@H](C)[SiH3]
CCC(CSN[SiH3])NC	333 ± 3	-58 ± 3
C/N=C\CSN.CC[SiH3]	341 ± 9	79 ± 3
C/N=C/CSN.CC[SiH3]	426 ± 3	61 ± 3
From CCC(=S)C(=C=CO)OC
CCc1sc(O)cc1OC	115 ± 3	-168 ± 3
CCC(=S)C#CC=O.CO	166 ± 3	61 ± 3
CCC(=S)/C(=C\C=O)OC	169 ± 3	-98 ± 3
C=O.CCC(=S)C#CCO	227 ± 3	69 ± 3
From C=C/C=C1\CO1.[O-]/C=C1/C2=N[NH+]21
C1=CC2(CO2)C(C2=C3[N-][NH+]32)OC1	137 ± 4	-129 ± 4